Calculated reactions (electronic energies, gas phase; reactants and products apart; from a machine-learned potential)

reactant: C(#[N:1])[CH:2]1CCC1.CN(C)[CH:4]=[CH2:3]
product: CN(C)[CH:4]([N:1]=C=[C:2]1CCC1)[CH3:3]
bonds: broken C2–H5; formed N1–C4, H5–C3
reaction energy: 10.2 ± 0.8 kcal/mol
barrier: 38.6 ± 0.8 kcal/mol

reactant: C(#[N:1])[CH:2]1CC[CH2:3]1.CN(C)[CH:5]=[CH2:4]
product: CN(C)[CH:5]1[CH2:3]CC[CH:2]=C=[N:1][CH2:4]1
bonds: broken C2–C3; formed N1–C4, C3–C5
reaction energy: -2.8 ± 0.8 kcal/mol
barrier: 77.4 ± 2.1 kcal/mol

* * *

reactant: N#CB(O)[OH:1].[CH2:2]=[PH:3]
product: N#CB(O)[O:1][PH:3][CH3:2]
bonds: broken O1–H4; formed O1–P3, H4–C2
reaction energy: -33.2 ± 0.5 kcal/mol
barrier: 32.5 ± 0.5 kcal/mol

reactant: N#C[B:1](O)[OH:2].[CH2:3]=[PH:4]
product: N#C[B:1](O)[PH:4][CH2:3][OH:2]
bonds: broken B1–O2; formed B1–P4, O2–C3
reaction energy: 15.8 ± 0.5 kcal/mol
barrier: 37.7 ± 0.5 kcal/mol

reactant: C=[PH:3].OB(O)[C:1]#[N:2]
product: C=[P:3][C:1](B(O)O)=[NH:2]
bonds: broken P3–H4; formed C1–P3, N2–H4
reaction energy: -2.2 ± 0.5 kcal/mol
barrier: 44.0 ± 0.5 kcal/mol

reactant: N#CB(O)[OH:1].[CH2:2]=[PH:3]
product: N#CB(O)[O:1][CH2:2][PH2:3]
bonds: broken O1–H4; formed O1–C2, H4–P3
reaction energy: -10.4 ± 0.5 kcal/mol
barrier: 48.8 ± 0.5 kcal/mol

reactant: C=[PH:3].OB(O)[C:1]#[N:2]
product: C=[P:3]/[N:2]=[CH:1]/B(O)O
bonds: broken P3–H4; formed C1–H4, N2–P3
reaction energy: -6.9 ± 0.5 kcal/mol
barrier: 51.9 ± 0.6 kcal/mol

* * *

reactant: CC(=[O:1])[CH:2](C)[SiH3:3]
product: C/C([O:1][SiH3:3])=[CH:2]/C
bonds: broken C2–Si3; formed O1–Si3
reaction energy: -10.2 ± 0.4 kcal/mol
barrier: 31.8 ± 0.4 kcal/mol

reactant: CC(C(C)[SiH3:2])=[O:1]
product: CC(C(C)[SiH2-:2])=[OH+:1]
bonds: broken Si2–H3; formed O1–H3
reaction energy: 41.5 ± 0.5 kcal/mol
barrier: 55.0 ± 0.4 kcal/mol

reactant: CC(=[O:1])[CH:2](C)[SiH3]
product: C/C([OH:1])=[C:2](\C)[SiH3]
bonds: broken C2–H3; formed O1–H3
reaction energy: 10.2 ± 0.4 kcal/mol
barrier: 61.3 ± 0.4 kcal/mol

reactant: CC([SiH3])C([CH3:1])=[O:2]
product: CC([SiH3])C(=[CH2:1])[OH:2]
bonds: broken C1–H3; formed O2–H3
reaction energy: 12.9 ± 0.4 kcal/mol
barrier: 67.9 ± 0.5 kcal/mol

reactant: C[C:1](=O)[CH:2](C)[SiH3:3]
product: C[CH:1]=O.C[CH:2]=[SiH2:3]
bonds: broken C1–C2, Si3–H4; formed C1–H4
reaction energy: 49.6 ± 0.4 kcal/mol
barrier: 70.8 ± 0.5 kcal/mol

reactant: C[CH:3]([SiH3])[C:2](=O)[CH3:1]
product: C[CH2:3][SiH3].O=[C:2]=[CH2:1]
bonds: broken C1–H4, C2–C3; formed C3–H4
reaction energy: 29.4 ± 0.4 kcal/mol
barrier: 91.3 ± 0.4 kcal/mol